Easiest reactions found, calculated (gas phase, no zero-point energy; machine-learned potential)

CC1=[S+][BH-]1C(C)O
1. C[BH-](C#[S+])C(C)O; barrier 106 ± 2 kJ/mol, energy change 63 ± 2 kJ/mol
2. CB(CO)C(C)=S; barrier 123 ± 2 kJ/mol, energy change -33 ± 2 kJ/mol
3. C[C@H]1SB1[C@H](C)O; barrier 135 ± 2 kJ/mol, energy change -73 ± 2 kJ/mol  ([1,2] hydrogen shift)
4. CC1=[O+]C(C)[BH-]1S; barrier 143 ± 2 kJ/mol, energy change 4 ± 2 kJ/mol
5. CC1[BH-]2[S+]1C2(C)O; barrier 166 ± 2 kJ/mol, energy change -43 ± 2 kJ/mol
6. CC1=[B-](C(C)O)[SH+]1; barrier 220 ± 9 kJ/mol, energy change 61 ± 2 kJ/mol  ([1,3] hydrogen shift)
7. C=C(S)BC(C)O; barrier 256 ± 2 kJ/mol, energy change 25 ± 2 kJ/mol